Lowest calculated barriers found (electronic energies, gas phase; relative to separate molecules; products apart, ions in contact)

C/N=c1\oc(Cl)cs1.FC1C=CNO1

| product | reaction energy (kcal/mol) | barrier (kcal/mol) | kind |
|---|---|---|---|
| C/N=C1\O[C@@](Cl)([C@H]2C=NO[C@@H]2F)CS1 | -38.8 ± 1.0 | 29.8 ± 1.0 | addition |
| C=N[C@@]1([C@H]2C[C@H](F)ON2)OC(Cl)=CS1 | -16.1 ± 1.0 | 39.2 ± 1.0 | addition |
| CN([C@@H]1C=C(F)ON1)[C@H]1OC(Cl)=CS1 | -0.2 ± 1.0 | 64.0 ± 1.1 | addition |

FON1OOC1F

| product | reaction energy (kcal/mol) | barrier (kcal/mol) | kind |
|---|---|---|---|
| O=CF.O=NOF | -81.3 ± 0.5 | 15.3 ± 2.1 | retro-[2+2] cycloaddition |

NOC(O)S

| product | reaction energy (kcal/mol) | barrier (kcal/mol) | kind |
|---|---|---|---|
| NOC=S.O | 6.0 ± 0.3 | 37.8 ± 0.3 | loss of water |
| NO.OC=S | 8.6 ± 0.3 | 37.8 ± 0.3 |  |
| NOC=O.S | -1.3 ± 0.3 | 38.2 ± 0.4 | loss of hydrogen sulfide |
| NO.O=CS | 7.7 ± 0.4 | 47.0 ± 0.3 |  |

C=C1ON[C@@H]2N[C@H]12

| product | reaction energy (kcal/mol) | barrier (kcal/mol) | kind |
|---|---|---|---|
| C=C([O-])/C=[NH+]\C=N | -27.3 ± 0.5 | 26.5 ± 2.1 |  |
| C=C([O-])/C=[NH+]/C=N | -30.3 ± 0.5 | 27.7 ± 2.1 |  |
| C=C1ON=CC1N | -22.9 ± 0.5 | 58.1 ± 0.5 |  |
| C[C@@]12ON[C@H]3[C@@H]1N32 | 9.7 ± 0.5 | 75.1 ± 0.5 |  |
| C=C1C=[NH+]C[N-]O1 | 34.6 ± 2.1 | 90.3 ± 0.5 |  |

C=C1[CH-][N+]#CC1.C[C@H](Br)[C@@H](C)S

| product | reaction energy (kcal/mol) | barrier (kcal/mol) | kind |
|---|---|---|---|
| C=C1C=N[C@H](S[C@H](C)[C@H](C)Br)C1 | -85.0 ± 2.2 | -1.0 ± 2.2 | addition |
| C[C@H](Br)[C@@H](C)SC[C@@H]1[CH-][N+]#CC1 | -15.7 ± 2.2 | 44.7 ± 2.2 | addition |

C[BH2-]/[NH+]=C(/C)C=O

| product | reaction energy (kcal/mol) | barrier (kcal/mol) | kind |
|---|---|---|---|
| CBNC(C)C=O | -35.2 ± 0.5 | 22.8 ± 0.5 | [1,3] hydrogen shift |
| C[BH-]1[NH2+]C(C)=CO1 | -36.2 ± 0.5 | 41.2 ± 0.5 |  |
| C[BH-]1[NH+]=C(C)C1O | -5.1 ± 0.5 | 58.6 ± 0.6 |  |
| C.C[BH2-][NH+]=C=C=O | 50.5 ± 0.5 | 103.6 ± 0.5 | loss of methane |
| C.C[BH2-][N+]#CC=O | 27.4 ± 0.5 | 104.3 ± 0.6 | loss of methane |
| C[BH2-][N+]1=C(C)C1O | 29.1 ± 0.5 | 106.8 ± 0.6 |  |

C/C(O)=[O+]/C[N+](=O)[O-]

| product | reaction energy (kcal/mol) | barrier (kcal/mol) | kind |
|---|---|---|---|
| CC(=O)OC[N+](=O)O | 0.6 ± 0.6 | 1.1 ± 0.6 | [1,6] hydrogen shift |
| C=C(O)OC[N+](=O)O | 29.6 ± 0.6 | 34.6 ± 0.6 | [1,6] hydrogen shift |
| CC(=O)O.O=[N+]1CO1 | 45.0 ± 0.6 | 54.0 ± 0.6 | loss of acetic acid |

CONC1=C=C(Cl)NCC1

| product | reaction energy (kcal/mol) | barrier (kcal/mol) | kind |
|---|---|---|---|
| CO/N=C1/C=C(Cl)NCC1 | -52.1 ± 0.7 | 22.8 ± 0.7 | [1,3] hydrogen shift |
| CONC1=C=C=NCC1.Cl | 36.6 ± 0.7 | 43.6 ± 0.7 | loss of hydrogen chloride |
| CONC1=CC(Cl)=NCC1 | -43.1 ± 0.7 | 77.2 ± 0.7 | [1,3] hydrogen shift |